Lowest calculated barriers found (gas phase, electronic energies; products apart; from a machine-learned potential, ±0.4 kcal/mol)

Reactant: C=C(F)C(BC)CC
Product: C=C=CCC.CBF
Barrier: 24.7 kcal/mol
Reaction energy: -8.7 kcal/mol

Reactant: C=C(F)C(BC)CC
Product: CC[C@@H]1B(C)C[C@@H]1F
Barrier: 36.8 kcal/mol
Reaction energy: -3.7 kcal/mol

Reactant: C=C(F)C(BC)CC
Product: CC[C@@H]1B(C)[C@]1(C)F
Barrier: 39.4 kcal/mol
Reaction energy: 14.7 kcal/mol

Reactant: C=C(F)C(BC)CC
Product: C=C.CB/C=C(/C)F
Barrier: 52.2 kcal/mol
Reaction energy: 19.8 kcal/mol

Reactant: CCC(=O)[C@@H](C)[C@H](C)O
Product: C/C=C(/O)CC.CC=O
Barrier: 40.1 kcal/mol
Reaction energy: 27.8 kcal/mol

Reactant: CCC(=O)[C@@H](C)[C@H](C)O
Product: C=CC(C)C(=O)CC.O
Barrier: 69.6 kcal/mol
Reaction energy: 17.7 kcal/mol

Reactant: CCC(=O)[C@@H](C)[C@H](C)O
Product: CC/C(O)=C(/C)C(C)O
Barrier: 72.3 kcal/mol
Reaction energy: 12.5 kcal/mol

Reactant: CCC(=O)[C@@H](C)[C@H](C)O
Product: CC.C[C@@H]1OC(=O)[C@H]1C
Barrier: 83.8 kcal/mol
Reaction energy: 11.4 kcal/mol

Reactant: CCC(=O)[C@@H](C)[C@H](C)O
Product: CC=C=O.CCC(C)O
Barrier: 90.2 kcal/mol
Reaction energy: 31.7 kcal/mol

Reactant: CCC(=O)[C@@H](C)[C@H](C)O
Product: CC[C@@]1(O)C[C@H](O)[C@@H]1C
Barrier: 91.9 kcal/mol
Reaction energy: 18.1 kcal/mol